Isomers, calculated energies in eV (electronic energies, gas phase; best shapes found; from a machine-learned potential, ±0.02 eV)

CC1=C(Cl)C(C)C(=O)O1 < C=C1OC(=O)[C@H](C)[C@@H]1Cl < C=C1OC(O)C(C)=C1Cl < C=C=C(Cl)C(C)C(=O)O < C=C=C(Cl)C(C)=C(O)O < C#C[C@]1(Cl)[C@H](C)C1(O)O
0.00, 0.13, 0.83, 1.12, 2.02, 2.78

---

C/C=C/N(C)C(=O)Cl < CC(C)/C=N\C(=O)Cl < C[C@H]1O[C@@]2(Cl)[C@@H]1N2C < C/[C-]=C/[NH+](C)C(=O)Cl
0.00, 0.02, 2.43, 3.73

---

C=C1OC(C)=C1C(C)=O < C=C=C(C(=C)O)C(C)=O < C=C1OC(=C)C1=C(C)O < C=C(O)C1=C(C)OC1=C
0.00, 0.16, 0.41, 0.54

---

C[C@]1(C(=O)F)S[C@@H]1Br < C=C(C(=O)F)C(S)Br < C=C1[C@H](Br)S[C@@]1(O)F ≈ O/C(F)=C1/CSC1Br
0.00, 0.16, 0.89, 0.89